Lowest calculated barriers found (gas phase, no zero-point energy; reactants and products apart)

{"reactant": "OC1(Br)CS1.S=C=C1NS1", "reactions_kcal_mol": [{"product": "O=C(Br)CS/C(S)=C1/NS1", "barrier": 14.7, "reaction_energy": -51.5, "error": 0.7}, {"product": "Br.O=C1CS1.S=C=C1NS1", "barrier": 20.2, "reaction_energy": 8.7, "error": 0.8, "type": "loss of hydrogen bromide"}]}

{"reactant": "C=C=C1CC(C)N1C=C", "reactions_kcal_mol": [{"product": "CC1CC#CCC/C=N/1", "barrier": 29.8, "reaction_energy": -7.5, "error": 0.7, "type": "[3,3] sigmatropic shift"}, {"product": "CC1CC#CCC/C=N\\1", "barrier": 43.6, "reaction_energy": -11.6, "error": 0.7, "type": "[3,3] sigmatropic shift"}, {"product": "C=C=C(CC=C)/N=C/C", "barrier": 46.9, "reaction_energy": -6.4, "error": 0.6}, {"product": "C=C=NC(C)CC#CC", "barrier": 57.0, "reaction_energy": -4.4, "error": 0.6}, {"product": "C=CC1=CC(C)N1C=C", "barrier": 87.6, "reaction_energy": -8.6, "error": 0.7, "type": "[1,3] hydrogen shift"}]}

{"reactant": "CCC(S)N(F)SC1=CN1", "reactions_kcal_mol": [{"product": "CC/C(S)=N\\F.S=C1CN1", "barrier": 26.2, "reaction_energy": -39.0, "error": 0.7}, {"product": "CCC(S)/N=S(\\F)C1=CN1", "barrier": 28.1, "reaction_energy": -15.5, "error": 0.7, "type": "[1,2] shift of a group"}, {"product": "CC/C(S)=N/F.S=C1CN1", "barrier": 30.2, "reaction_energy": -41.6, "error": 0.7}, {"product": "CC[C@H](S)/N=[S+]/[C-]1N[C@@H]1F", "barrier": 31.1, "reaction_energy": -52.1, "error": 0.7, "type": "[1,4] shift of a group"}, {"product": "CC/C(S)=N/SC1=CN1.F", "barrier": 34.6, "reaction_energy": -43.5, "error": 0.8, "type": "loss of hydrogen fluoride"}]}

{"reactant": "FN=C=C1CCCCO1", "reactions_kcal_mol": [{"product": "N#CC1(F)CCCCO1", "barrier": 11.6, "reaction_energy": -75.7, "error": 0.7, "type": "[1,3] shift of a group"}]}

{"reactant": "CCC(OC)SN=O", "reactions_kcal_mol": [{"product": "CCC(=S)OC.N=O", "barrier": 34.8, "reaction_energy": 15.1, "error": 2.1}, {"product": "CCSC(N=O)OC", "barrier": 78.1, "reaction_energy": 8.9, "error": 2.1}, {"product": "COC(C)CSN=O", "barrier": 85.9, "reaction_energy": 0.4, "error": 0.6}]}

{"reactant": "B/C=C/N(CCC)OCO", "reactions_kcal_mol": [{"product": "BC/C=N/CCC.O=CO", "barrier": 33.0, "reaction_energy": -33.3, "error": 0.7, "type": "loss of formic acid"}, {"product": "B/C=C/N(O)CCC.C=O", "barrier": 52.7, "reaction_energy": 18.3, "error": 0.7, "type": "loss of formaldehyde"}, {"product": "BC/C=N\\OCO.C=CC", "barrier": 55.5, "reaction_energy": 20.5, "error": 0.7, "type": "loss of propene"}]}